Loss of methanol, calculated (electronic energies, gas phase; products apart; closed-shell steps only; from a machine-learned potential, ±0.6 kcal/mol)

(barrier, reaction energy; kcal/mol)
CON(C)C(C)N=C=CNN → C/N=C(/C)N=C=CNN.CO: 60, -21
CON(C)C(C)N=C=CNN → C/N=C(\C)N=C=CNN.CO: 64, -20
CO[C@H]1OC=C(C)[C@@H]1O → CO.Cc1cocc1O: 69, 9
CC[C@](C)(Cl)[C@](C)(Br)OC → C=C(Br)C(C)(Cl)CC.CO: 75, 21
COC/C=C/Cl → C=C=CCl.CO: 76, 29
NOCNCOCO → CO.NOCNC=O: 81, -1